Isomers by computed energy, kcal/mol (gas phase, no zero-point energy; best shapes found)

CN(N)BNC#[N+][O-]  0.0
CN(N)BC(=N)N=O  20.4 ± 0.6
C[N+](=N)B/C(N)=N\[O-]  34.7 ± 2.1